Loss of hydrogen bromide, calculated barrier and reaction energy (electronic energies, gas phase; products apart; closed-shell steps only; ±0.6 kcal/mol)

(barrier, reaction energy; kcal/mol)
CC(C)C(Br)SCC=O | Br.CC(C)=CSCC=O | 39.1 | 17.6
C=CCOC(C)([SiH3])Br | Br.C=CCOC(=C)[SiH3] | 33.0 | 19.1
O=C(Br)[C@@H]1C[C@@H]1Cl | Br.O=C=C1CC1Cl | 43.6 | 38.7
C=C(Br)[C@@H](N)[C@H](C)Br | Br.C#C[C@@H](N)[C@H](C)Br | 72.3 | 33.6
COOCC(=N)Br | Br.COOCC#N | 45.3 | 7.3
C[C@@H](CS)[C@](C)(Br)CO | Br.C/C(=C/O)C(C)CS | 48.9 | 17.8
C[C@@H](Br)[C@](C)(S)CBr | Br.CCC(=S)C(C)Br | 65.0 | 18.4
C[C@@]1(Br)CC[C@@H](N)O1 | Br.C=C1CCC(N)O1 | 30.2 | 23.0
C[C@@]1(Br)CC[C@@H](N)O1 | Br.CC1=CCC(N)O1 | 24.7 | 21.1
CN(C)C(C)(C)CBr | Br.CN1CCC1(C)C | 76.7 | 16.7